Computed reactions, easiest found (gas phase, no zero-point energy; products apart; closed-shell steps only)

{
  "reactant": "CCC1[SiH2]NC(N)=C1C",
  "reactions_kcal_mol": [
    {
      "product": "CCC1[SiH2][N-]C([NH3+])=C1C",
      "barrier": 57,
      "reaction_energy": 47,
      "error": 1,
      "type": "[1,3] hydrogen shift"
    },
    {
      "product": "CCC1[SiH2][NH2+]C([NH-])=C1C",
      "barrier": 59,
      "reaction_energy": 41,
      "error": 1,
      "type": "[1,3] hydrogen shift"
    },
    {
      "product": "CC[C@H]1[SiH2]NC(=N)[C@@H]1C",
      "barrier": 62,
      "reaction_energy": -10,
      "error": 1,
      "type": "[1,3] hydrogen shift"
    },
    {
      "product": "C=C.CC1=C[SiH2]NC1N",
      "barrier": 63,
      "reaction_energy": 28,
      "error": 1,
      "type": "loss of ethylene"
    },
    {
      "product": "CC[C@H]1[SiH2]N=C(N)[C@@H]1C",
      "barrier": 77,
      "reaction_energy": -9,
      "error": 1,
      "type": "[1,3] hydrogen shift"
    },
    {
      "product": "CCC/C(C)=C(/N)N=[SiH2]",
      "barrier": 90,
      "reaction_energy": 41,
      "error": 1
    }
  ]
}

* * *

{
  "reactant": "CON([SiH3])C(C)(C)F",
  "reactions_kcal_mol": [
    {
      "product": "CON=C(C)C.F[SiH3]",
      "barrier": 23,
      "reaction_energy": -19,
      "error": 1
    },
    {
      "product": "C=C(C)N([SiH3])OC.F",
      "barrier": 40,
      "reaction_energy": 17,
      "error": 1,
      "type": "loss of hydrogen fluoride"
    },
    {
      "product": "CON1[SiH2]CC1(C)F.[H][H]",
      "barrier": 78,
      "reaction_energy": 26,
      "error": 1,
      "type": "loss of hydrogen"
    },
    {
      "product": "CC(C)(F)N([SiH3])CO",
      "barrier": 83,
      "reaction_energy": -42,
      "error": 2
    }
  ]
}

* * *

{
  "reactant": "CO[C@H]1COC[C@@H]1CN",
  "reactions_kcal_mol": [
    {
      "product": "CN.COC1=CCOC1",
      "barrier": 85,
      "reaction_energy": 21,
      "error": 2,
      "type": "loss of methylamine"
    },
    {
      "product": "C=C(CN)C(CO)OC",
      "barrier": 87,
      "reaction_energy": 9,
      "error": 1
    },
    {
      "product": "CO[C@@H](C=O)[C@H](C)CN",
      "barrier": 87,
      "reaction_energy": -4,
      "error": 2
    },
    {
      "product": "CO[C@@H](C)[C@H](C=O)CN",
      "barrier": 88,
      "reaction_energy": -4,
      "error": 2
    }
  ]
}

* * *

{
  "reactant": "C=C1N=NCC1Br",
  "reactions_kcal_mol": [
    {
      "product": "BrCC1=CCN=N1",
      "barrier": 44,
      "reaction_energy": -3,
      "error": 2,
      "type": "[1,3] shift of a group"
    },
    {
      "product": "C=C1CC(Br)N=N1",
      "barrier": 72,
      "reaction_energy": 0,
      "error": 1
    },
    {
      "product": "C=N/N=C1/CC1Br",
      "barrier": 73,
      "reaction_energy": 37,
      "error": 2,
      "type": "[1,5] shift of a group"
    },
    {
      "product": "CC1=NN=CC1Br",
      "barrier": 76,
      "reaction_energy": -7,
      "error": 1,
      "type": "[1,5] hydrogen shift"
    }
  ]
}